Isomers, calculated energies in kcal/mol (electronic energies, gas phase; best shapes found; from a machine-learned potential, ±0.5 kcal/mol)

| isomer | energy |
|---|---|
| CS(=O)C(Cl)CCC[O-] | 0.0 |
| C/S([O-])=C(/Cl)CCCO | 1.0 |
| C/S([O-])=C(\Cl)CCCO | 3.1 |
| CS(=O)C(Cl)C[CH-]CO | 26.6 |

| isomer | energy |
|---|---|
| C=CC=C(C=C)C=C | 0.0 |
| C#C/C(=C\C)CC=C | 15.8 |
| C=C=C(C=C)CC=C | 16.5 |
| C=C=C=CCCC=C | 27.1 |